Calculated reactions and barriers (electronic energies, gas phase; reactants and products apart; ±0.8 kcal/mol)

C/[N:1]=C/N=C\[NH2:2].CN(C)/[CH:3]=C\[NH2:4] → CN(C)[CH2:3]C=[NH:4].C[NH:1]/C=N\C=[NH:2] (exchange): broken N2-H5, N4-H6; formed N1-H6, H5-C3; activation energy 42 kcal/mol, reaction energy 2 kcal/mol